Easiest reactions found, calculated (gas phase, no zero-point energy; relative to separate molecules; products apart, ions in contact; machine-learned potential)

reactant: C/C=C(\C)NN.C=C1C2NN12
product: C=C[C@](C)(C[C@H]1[C@@H]2NN12)NN
barrier: 1.69 ± 0.03 eV
reaction energy: -1.24 ± 0.03 eV

reactant: N#CC(F)(Br)N1CC1
product: FC1(N2CC2)N=C1Br
barrier: 2.00 ± 0.03 eV
reaction energy: 1.30 ± 0.02 eV

reactant: N#CC(F)(Br)N1CC1
product: N#C/C(F)=N\CCBr
barrier: 2.10 ± 0.02 eV
reaction energy: -0.98 ± 0.02 eV

reactant: N#CC(F)(Br)N1CC1
product: N#C/C(F)=N/CCBr
barrier: 2.58 ± 0.09 eV
reaction energy: -0.97 ± 0.02 eV

reactant: N#CC(F)(Br)N1CC1
product: N#C/C(Br)=N/CCF
barrier: 2.61 ± 0.02 eV
reaction energy: -0.79 ± 0.02 eV

reactant: N#CC(F)(Br)N1CC1
product: N#C/C(Br)=N\CCF
barrier: 2.76 ± 0.02 eV
reaction energy: -0.70 ± 0.02 eV

reactant: N#CC(F)(Br)N1CC1
product: C1=NC1.N=C=C(F)Br
barrier: 3.45 ± 0.02 eV
reaction energy: 2.77 ± 0.02 eV

reactant: CC[C@H]1N[C@@H]1CCS
product: CC/C=[NH+]/[CH-]CCS
barrier: 2.14 ± 0.03 eV
reaction energy: 1.06 ± 0.02 eV

reactant: CC[C@H]1N[C@@H]1CCS
product: CCC/N=C/CCS
barrier: 3.03 ± 0.02 eV
reaction energy: -0.42 ± 0.02 eV

reactant: CC[C@H]1N[C@@H]1CCS
product: CC/C=N/CCCS
barrier: 3.08 ± 0.02 eV
reaction energy: -0.41 ± 0.02 eV

reactant: CC[C@H]1N[C@@H]1CCS
product: C/C=C\C(N)CCS
barrier: 3.18 ± 0.02 eV
reaction energy: -0.31 ± 0.02 eV

reactant: CC[C@H]1N[C@@H]1CCS
product: C=S.CC[C@H]1N[C@@H]1C
barrier: 3.77 ± 0.02 eV
reaction energy: 1.18 ± 0.02 eV

reactant: N#CC1CN=N1.NNC(N)=C=O
product: N#CC1C[N+](/C([O-])=C(\N)NN)=N1
barrier: 0.42 ± 0.04 eV
reaction energy: -1.76 ± 0.04 eV

reactant: N#CC1CN=N1.NNC(N)=C=O
product: N=C(C(=O)/C(N)=N\N)C1CN=N1
barrier: 0.65 ± 0.04 eV
reaction energy: -1.74 ± 0.04 eV

reactant: COC[SH+]CC(C)C
product: CCC(C)[SH+]COC
barrier: 1.69 ± 0.02 eV
reaction energy: -0.01 ± 0.02 eV

reactant: COC[SH+]CC(C)C
product: C=O.C[SH+]CC(C)C
barrier: 2.77 ± 0.02 eV
reaction energy: -0.16 ± 0.02 eV

reactant: COC[SH+]CC(C)C
product: CO/C=[S+]/CC(C)C.[H][H]
barrier: 3.03 ± 0.02 eV
reaction energy: 0.76 ± 0.02 eV

reactant: COC[SH+]CC(C)C
product: CO[C][SH+]CC(C)C.[H][H]
barrier: 3.97 ± 0.02 eV
reaction energy: 3.01 ± 0.02 eV

reactant: COC[SH+]CC(C)C
product: CC(C)C(C)[SH+]CO
barrier: 4.23 ± 0.02 eV
reaction energy: -0.45 ± 0.02 eV

reactant: C=C1COC(C)OC1=C
product: CC1OCC2=C(CC2)O1
barrier: 1.87 ± 0.02 eV
reaction energy: 0.41 ± 0.02 eV

reactant: C=C1COC(C)OC1=C
product: C=COCC(=C)C(C)=O
barrier: 2.33 ± 0.02 eV
reaction energy: 0.12 ± 0.02 eV

reactant: C=C1COC(C)OC1=C
product: C=C(C)C(=C)OC(C)=O
barrier: 2.54 ± 0.02 eV
reaction energy: -0.74 ± 0.02 eV

reactant: C=C1COC(C)OC1=C
product: C=COCC(=C)C(=C)O
barrier: 2.68 ± 0.02 eV
reaction energy: 0.61 ± 0.02 eV

reactant: C=C1COC(C)OC1=C
product: C=C1COC(C)=[O+][C-]1C
barrier: 3.31 ± 0.02 eV
reaction energy: 1.54 ± 0.09 eV

reactant: C=C1COC(C)OC1=C
product: C=C1O[C@H]2C[C@]1(C)CO2
barrier: 3.46 ± 0.09 eV
reaction energy: -0.54 ± 0.02 eV

reactant: C=C1COC(C)OC1=C
product: C=COC(=C)C(=C)CO
barrier: 3.53 ± 0.02 eV
reaction energy: 0.75 ± 0.02 eV

reactant: C=C1COC(C)OC1=C
product: C#CC(=C)COC(C)O
barrier: 3.67 ± 0.02 eV
reaction energy: 1.12 ± 0.02 eV

reactant: C=C1COC(C)OC1=C
product: C=C1[C@H]2O[C@H](C)O[C@@]12C
barrier: 3.80 ± 0.09 eV
reaction energy: 1.06 ± 0.02 eV

reactant: CC(S)C1=NNCO1
product: C=[NH+]/N=C(\[O-])C(C)S
barrier: 0.90 ± 0.02 eV
reaction energy: 0.25 ± 0.02 eV

reactant: CC(S)C1=NNCO1
product: CC1S/C1=N\NCO
barrier: 2.34 ± 0.03 eV
reaction energy: 0.82 ± 0.02 eV

reactant: CC(S)C1=NNCO1
product: C[C@H](S)[C@H]1[N-][NH+]=CO1
barrier: 2.76 ± 0.03 eV
reaction energy: 1.17 ± 0.02 eV

reactant: CC(S)C1=NNCO1
product: CC(S)C1=[NH+][N-]CO1
barrier: 2.90 ± 0.03 eV
reaction energy: 1.23 ± 0.02 eV

reactant: C=[NH+][BH2-]C
product: CBNC
barrier: 1.12 ± 0.01 eV
reaction energy: -1.61 ± 0.01 eV

reactant: C=[NH+][BH2-]C
product: BNCC
barrier: 1.71 ± 0.01 eV
reaction energy: -1.24 ± 0.01 eV

reactant: C=[NH+][BH2-]C
product: C=NBC.[H][H]
barrier: 2.01 ± 0.01 eV
reaction energy: 0.27 ± 0.01 eV

reactant: C=[NH+][BH2-]C
product: BN=C.C
barrier: 2.22 ± 0.01 eV
reaction energy: 0.00 ± 0.01 eV

reactant: C=[NH+][BH2-]C
product: C[BH-]1C[NH2+]1
barrier: 2.55 ± 0.02 eV
reaction energy: -0.40 ± 0.01 eV

reactant: CC(N)(O)C(=O)OC(=S)Cl
product: CC(N)(O)C(=O)Cl.O=C=S
barrier: 0.88 ± 0.03 eV
reaction energy: -1.01 ± 0.03 eV

reactant: CC(N)(O)C(=O)OC(=S)Cl
product: CC(=O)C(=O)OC(=S)Cl.N
barrier: 1.69 ± 0.03 eV
reaction energy: 0.56 ± 0.03 eV

reactant: CC(N)(O)C(=O)OC(=S)Cl
product: CC(=N)C(=O)OC(=S)Cl.O
barrier: 2.54 ± 0.03 eV
reaction energy: 0.54 ± 0.03 eV

reactant: CC(N)(O)C(=O)OC(=S)Cl
product: C[C@]1(N)OS[C@H](Cl)OC1=O
barrier: 3.34 ± 0.04 eV
reaction energy: 0.37 ± 0.03 eV

reactant: N=CC1=C(N)C(=O)C1Cl
product: N=C1C(=O)C(Cl)/C1=C/N
barrier: 0.68 ± 0.03 eV
reaction energy: 0.19 ± 0.03 eV

reactant: N=CC1=C(N)C(=O)C1Cl
product: N=C/C(=C\Cl)C(N)=C=O
barrier: 1.46 ± 0.03 eV
reaction energy: 0.57 ± 0.03 eV

reactant: N=CC1=C(N)C(=O)C1Cl
product: N=C[C@]12C(=N)[C@]1(O)[C@@H]2Cl
barrier: 2.34 ± 0.03 eV
reaction energy: 1.89 ± 0.03 eV

reactant: N=CC1=C(N)C(=O)C1Cl
product: C#N.NC1=CC(Cl)C1=O
barrier: 4.58 ± 0.09 eV
reaction energy: 0.76 ± 0.03 eV

reactant: N=CC1=C(N)C(=O)C1Cl
product: N=C=C(CCl)C(N)=C=O
barrier: 4.60 ± 0.09 eV
reaction energy: 1.16 ± 0.03 eV

reactant: CC1(C)C(=O)NC=C1Cl
product: CC1(C)C(Cl)=CN=C1O
barrier: 2.30 ± 0.03 eV
reaction energy: 0.50 ± 0.03 eV

reactant: CC1(C)C(=O)NC=C1Cl
product: CC1=C(C)C(Cl)NC1=O
barrier: 3.09 ± 0.03 eV
reaction energy: -0.35 ± 0.03 eV

reactant: CC1(C)C(=O)NC=C1Cl
product: CC1(C)C(=O)N=CC1Cl
barrier: 3.45 ± 0.03 eV
reaction energy: 0.32 ± 0.03 eV

reactant: CC1(C)C(=O)NC=C1Cl
product: CC(C)=C(Cl)/C=N\C=O
barrier: 3.72 ± 0.09 eV
reaction energy: 1.28 ± 0.03 eV

reactant: CC1(C)C(=O)NC=C1Cl
product: CC1(C)C(=O)[NH2+][C-]=C1Cl
barrier: 4.13 ± 0.03 eV
reaction energy: 3.01 ± 0.03 eV

reactant: C/C=N/O[C@H](C)[C@H](C)[SiH3]
product: C/C=C\C.C/C=N/O[SiH3]
barrier: 1.90 ± 0.03 eV
reaction energy: -0.13 ± 0.03 eV

reactant: C/C=N/O[C@H](C)[C@H](C)[SiH3]
product: CCN1O[C@H](C)[C@H](C)[SiH2]1
barrier: 2.17 ± 0.03 eV
reaction energy: -0.70 ± 0.03 eV

reactant: C/C=N/O[C@H](C)[C@H](C)[SiH3]
product: CC#N.C[C@@H](O)[C@H](C)[SiH3]
barrier: 2.50 ± 0.03 eV
reaction energy: -1.18 ± 0.03 eV

reactant: C/C=N/O[C@H](C)[C@H](C)[SiH3]
product: C=CC(C)[SiH3].CCN=O
barrier: 2.73 ± 0.03 eV
reaction energy: 1.51 ± 0.03 eV